Easiest reactions found, calculated (gas phase, no zero-point energy; products apart; machine-learned potential, ±0.7 kcal/mol)

Start: C[C@@]1(N)CC[C@@H](N)C(=O)O1
→ CC(=N)CCC(N)C(=O)O: reaction energy 6.0 kcal/mol, barrier 21.6 kcal/mol
→ C=C(N)CCC(N)C(=O)O: reaction energy 9.7 kcal/mol, barrier 38.8 kcal/mol
→ CC1(N)CC=CC(=O)O1.N: reaction energy 12.1 kcal/mol, barrier 69.1 kcal/mol  (loss of ammonia)
→ CC(N)(O)CCC(N)=C=O: reaction energy 37.0 kcal/mol, barrier 77.1 kcal/mol
→ CCC(N)C(=O)OC(C)=N: reaction energy 10.4 kcal/mol, barrier 105.9 kcal/mol